Computed barriers and reaction energies (electronic energies, gas phase; relative to separate molecules; ±1 kcal/mol)

C1=[CH:3]C[CH:4]=C1.C[C:1](COP(=O)(O)O)=[O:2]>>C[C@:1]1(COP(=O)(O)O)[O:2][C@@H:3]2C=C[C@H:4]1C2
formed C1-C4, O2-C3
barrier 21.2 kcal/mol   ΔE -7.9 kcal/mol

C1=[CH:3]C[CH:4]=C1.CC(=O)COP(O)(=[O:1])[OH:2]>>CC(=O)COP(O)([O:1][CH:4]1C=C[CH2:3]C1)=[O:2]
broken O2-H5; formed O1-C4, H5-C3
barrier 28.4 kcal/mol   ΔE -10.1 kcal/mol

C1=[CH:3]C[CH:4]=C1.CC(=O)CO[P:1](O)(O)=[O:2]>>CC(=O)CO[P:1]1(O)(O)[O:2][CH:3]2C=C[CH:4]1C2
formed P1-C4, O2-C3
barrier 48.0 kcal/mol   ΔE +28.4 kcal/mol